Calculated reaction energies (gas phase, electronic energies; relative to separate molecules; from a machine-learned potential, ±0.8 kcal/mol)

# C=COC(N)=S.SCSC1=CC1
- C=CO[C@@]1(N)S[C@]1(C=C)SCS: ΔE = -31 kcal/mol
- NC(=S)O[C@@H]1C[C@@H]2C[C@@]21SCS: ΔE = -46 kcal/mol  ([2+2] cycloaddition)